Computed reactions and their energies (gas phase, no zero-point energy; products apart; closed-shell steps only; ±0.6 kcal/mol)

Reactions of NB1CCC1P(O)Cl

| product | reaction energy (kcal/mol) | kind |
|---|---|---|
| Cl.NB1CC/C1=P\O | 37.5 | loss of hydrogen chloride |
| NB1CCC1.O=PCl | 17.5 |  |
| NB1CC/C1=P\Cl.O | 33.0 | loss of water |
| N=BCCCP(O)Cl | 6.8 |  |
| CCC(B=N)P(O)Cl | 7.7 |  |
| C=C(B(C)N)P(O)Cl | -8.5 |  |

---

Reactions of C[C@H]1COCC[C@H]1CO

| product | reaction energy (kcal/mol) | kind |
|---|---|---|
| C=C1CCOCC1C.O | 8.8 | loss of water |
| CC[C@@H](CO)[C@@H](C)C=O | 2.1 |  |
| CC(C)C(CO)CC=O | 0.4 |  |
| C=O.CC1CCCOC1 | 18.0 | loss of formaldehyde |
| C[C@H]1COCCC[C@H]1O | 1.6 |  |

---

Reactions of C=NN=C=C=CC(C)Br

| product | reaction energy (kcal/mol) | kind |
|---|---|---|
| CC(Br)C=C=C1CN=N1 | 0.6 | ring closure (ring of 4) |
| Br.C=CC=C=C=NN=C | 18.5 | loss of hydrogen bromide |
| C=N/C(C#N)=C\C(C)Br | -58.0 | [1,3] shift of a group |

---

Reactions of C[C@]1(S)C[C@@]1(C)[C@H](S)C=O

| product | reaction energy (kcal/mol) | kind |
|---|---|---|
| C[C@]1(S)C[C@@]1(C)[C@@H]1S[C@@H]1O | 8.2 |  |
| C[C@]12C[C@@]1(C)[C@H](S)[C@H](O)S2 | -7.4 |  |
| CC(=S)C(C)(C)C(S)C=O | -7.2 |  |
| C=C1C[C@@]1(C)[C@H](S)C=O.S | 32.6 | loss of hydrogen sulfide |
| CC1=C[C@@]1(C)[C@H](S)C=O.S | 43.9 | loss of hydrogen sulfide |